Isomers, calculated energies in kcal/mol (electronic energies, gas phase; best shapes found)

CC(=C=O)C(=O)PC#CF < O=C1CC1C(=O)PC#CF < O=C1C/C1=C(/O)PC#CF < O=C(PC#CF)C1=C(O)C1 < OC1=CC/1=C(\O)PC#CF
0.0, 24.9 ± 0.7, 41.9 ± 0.7, 44.3 ± 0.7, 56.8 ± 0.7

CCC(O)C(=O)CN < CCC(O)(C=O)CN < NC[C@@]1(O)CC[C@@H]1O < NCC(=O)CC[CH-][OH2+]
0.0, 1.3 ± 0.6, 12.1 ± 0.6, 83.0 ± 0.6

BC(C)=C=C=C(C)CN < BC(C)=C=CC1(C)CN1 < B[C@@H](C)C#C[C@]1(C)CN1
0.0, 4.6 ± 0.7, 15.3 ± 0.6

C[C@@]1(Cl)C(=C=NO)C(=O)[C@H]1O < C[C@H](Cl)[C@H](O)C(=O)C#CN=O < C[C@]1(Cl)C(O)=C([O-])[C@@H]1C#[N+]O
0.0, 23.2 ± 0.8, 38.9 ± 2.1